Calculated reaction path (electronic energies, gas phase; ±0.6 kcal/mol)

CC(NN)C(Br)=C=O → CC([NH+]=N)/C(Br)=C/[O-] ([1,5] hydrogen shift)

15
reactant, positions in Å
C -0.75 0.76 -1.20
C -0.03 -0.45 -0.65
N 1.36 -0.12 -0.35
N 1.43 0.79 0.75
C -0.77 -1.03 0.53
Br -0.11 -2.60 1.35
C -1.80 -0.47 1.12
O -2.73 0.02 1.63
H -0.21 1.14 -2.07
H -0.80 1.55 -0.46
H -1.77 0.50 -1.51
H 0.02 -1.23 -1.42
H 1.85 -0.98 -0.11
H 2.30 1.29 0.67
H 1.42 0.30 1.63

15
transition state, 42.8 kcal/mol above the reactant
C -0.74 0.47 -1.55
C 0.03 -0.53 -0.71
N 1.28 0.08 -0.19
N 1.07 1.23 0.45
C -0.67 -1.00 0.52
Br -0.58 -2.85 0.91
C -0.80 -0.14 1.63
O -1.46 -0.03 2.62
H -0.13 0.83 -2.38
H -1.05 1.33 -0.95
H -1.63 -0.02 -1.95
H 0.33 -1.38 -1.31
H 1.86 -0.61 0.28
H 1.82 1.34 1.14
H 0.07 0.75 1.39

15
product, 30.6 kcal/mol relative to the reactant
C -0.68 0.58 -1.46
C 0.00 -0.52 -0.68
N 1.29 -0.06 -0.10
N 1.57 1.20 0.02
C -0.64 -1.00 0.56
Br -0.56 -2.83 0.95
C -1.00 -0.10 1.62
O -1.47 -0.42 2.70
H -0.05 0.91 -2.28
H -0.90 1.43 -0.83
H -1.61 0.18 -1.86
H 0.23 -1.37 -1.33
H 1.76 -0.77 0.46
H 2.30 1.28 0.73
H -0.81 0.96 1.39

Bond lengths, start to saddle to product (Å; atoms in order): N4-H15 1.01, 1.45, 2.75; C7-H15 3.36, 1.27, 1.11


C[Si@H]1NCS[C@H]1O → C=N[Si@H](C)[C@H](O)S

16
reactant, positions in Å
C -1.26 0.72 1.59
Si 0.38 0.21 0.90
N 0.47 -1.47 0.46
C 0.40 -1.64 -0.97
S 1.37 -0.31 -1.82
C 0.66 1.01 -0.81
O -0.60 1.47 -1.29
H -1.45 0.21 2.54
H -2.05 0.48 0.89
H -1.28 1.79 1.77
H 1.48 0.52 1.84
H 1.26 -1.96 0.85
H 0.80 -2.59 -1.29
H -0.63 -1.55 -1.32
H 1.40 1.82 -0.81
H -0.50 1.67 -2.22

16
transition state, 44.5 kcal/mol above the reactant
C -1.04 0.76 1.62
Si 0.57 0.39 0.77
N 0.43 -1.40 0.35
C -0.38 -1.80 -0.56
S 2.05 0.01 -1.68
C 0.84 1.12 -0.91
O -0.43 1.14 -1.60
H -1.21 0.13 2.49
H -1.87 0.65 0.93
H -1.04 1.80 1.95
H 1.71 0.43 1.69
H 1.21 -2.01 0.54
H -0.27 -2.78 -1.01
H -1.16 -1.13 -0.89
H 1.25 2.13 -0.86
H -0.19 0.93 -2.51

16
product, 18.4 kcal/mol relative to the reactant
C -1.55 1.10 0.89
Si 0.04 0.19 0.58
N -0.34 -1.44 0.11
C -0.04 -2.44 0.82
S 2.25 -0.11 -1.52
C 0.98 1.00 -0.85
O 0.06 1.45 -1.82
H -2.11 0.65 1.71
H -2.16 1.07 -0.01
H -1.35 2.14 1.14
H 0.93 0.21 1.76
H 1.44 -1.16 -1.72
H -0.30 -3.45 0.51
H 0.50 -2.37 1.78
H 1.58 1.83 -0.45
H 0.55 1.72 -2.60

Changing bonds at start, saddle and product (Å; atoms numbered as listed): N3-H12 1.01, 1.01, 2.57; C4-S5 1.85, 3.23, 4.02; S5-H12 3.13, 3.12, 1.34